Computed reactions, easiest found (gas phase, electronic energies; reactants and products apart; closed-shell steps only; ±0.02 eV)

CSCCC(=O)CN

| product | reaction energy (eV) | barrier (eV) |
|---|---|---|
| C=CC(=O)CN.CS | +0.96 | 2.68 |
| CSCC/C(O)=C\N | +0.43 | 2.94 |

C=CC(C)(S)Cl.CC(ON)ON

| product | reaction energy (eV) | barrier (eV) |
|---|---|---|
| C[C@@H](ON)ONCC[C@](C)(S)Cl | -0.95 | 2.04 |